Computed reactions and their energies (electronic energies, gas phase; products apart; ±0.8 kcal/mol)

Reactant: CC=C=C=C(C)OCSCN
Product: CC#C/C=C\C.NCSC=O
Reaction energy: -8 kcal/mol

Reactant: CC=C=C=C(C)OCSCN
Product: C=N.CC=C=C=C(C)OCS
Reaction energy: +23 kcal/mol

Reactant: CC=C=C=C(C)OCSCN
Product: C/C=C1/C=C(C)OCSC1N
Reaction energy: -39 kcal/mol